Easiest reactions found, calculated (gas phase, no zero-point energy; products apart; closed-shell steps only; machine-learned potential)

{
 "reactant": "C#C[C@@H](N)C[C@H](C)CO",
 "reactions_kj_mol": [
  {
   "product": "C[C@@H]1COC=C[C@@H](N)C1",
   "barrier": 340,
   "reaction_energy": -103,
   "error": 3
  }
 ]
}


{
 "reactant": "N#C/C=C/C(=O)OCc1cccs1",
 "reactions_kj_mol": [
  {
   "product": "N#C[C@@H]1CC(=O)OC=C2SC=C[C@@H]21",
   "barrier": 236,
   "reaction_energy": 30,
   "error": 4
  },
  {
   "product": "N#CC=C=C=O.OCc1cccs1",
   "barrier": 347,
   "reaction_energy": 246,
   "error": 4
  },
  {
   "product": "N#CC=C=C1OC[C@@H]2SC=C[C@H]2O1",
   "barrier": 415,
   "reaction_energy": 258,
   "error": 4
  }
 ]
}


{
 "reactant": "C#CCOC(=O)C=C",
 "reactions_kj_mol": [
  {
   "product": "C=C=COC(=O)C=C",
   "barrier": 186,
   "reaction_energy": -1,
   "error": 2,
   "type": "[3,3] sigmatropic shift"
  },
  {
   "product": "C#C[C@@H]1OC(=O)[C@@H]1C",
   "barrier": 264,
   "reaction_energy": -18,
   "error": 1
  },
  {
   "product": "C1=C2COC(=CC1)O2",
   "barrier": 314,
   "reaction_energy": 222,
   "error": 2
  },
  {
   "product": "C#CCOC(O)=C=C",
   "barrier": 328,
   "reaction_energy": 185,
   "error": 1,
   "type": "[1,3] hydrogen shift"
  }
 ]
}


{
 "reactant": "C[Si](C)(C)COC(=O)/C=C/S",
 "reactions_kj_mol": [
  {
   "product": "C[Si](C)(C)COC(=O)CC=S",
   "barrier": 240,
   "reaction_energy": 12,
   "error": 3,
   "type": "[1,3] hydrogen shift"
  },
  {
   "product": "C[Si](C)(C)CO.O=C=C=CS",
   "barrier": 338,
   "reaction_energy": 226,
   "error": 3
  },
  {
   "product": "C[Si]1(C)COC(O)(/C=C/S)C1",
   "barrier": 342,
   "reaction_energy": 60,
   "error": 3
  },
  {
   "product": "C#CS.C[Si](C)(C)C.O=C=O",
   "barrier": 391,
   "reaction_energy": 91,
   "error": 3
  }
 ]
}


{
 "reactant": "CCN/C(O)=C(\\C)C(=O)F",
 "reactions_kj_mol": [
  {
   "product": "CCNC(=O)/C(C)=C(\\O)F",
   "barrier": 17,
   "reaction_energy": 9,
   "error": 3,
   "type": "[1,5] hydrogen shift"
  }
 ]
}


{
 "reactant": "CCN=C=C(OC)S/N=C/N",
 "reactions_kj_mol": [
  {
   "product": "CC/N=C\\C(=S)OC.N#CN",
   "barrier": 150,
   "reaction_energy": -64,
   "error": 3
  }
 ]
}